Calculated reactions, lowest barriers found (gas phase, electronic energies; products apart; closed-shell steps only; from a machine-learned potential)

{"reactant": "C[C@@H]1CN=C(Cl)[C@@]1(C)C=O", "reactions_kcal_mol": [{"product": "C=O.CC1=C(Cl)N=CC1C", "barrier": 58.6, "reaction_energy": 28.3, "error": 0.8, "type": "loss of formaldehyde"}]}

{"reactant": "CCC1OC(=O)O1", "reactions_kcal_mol": [{"product": "CCC=O.O=C=O", "barrier": 30.7, "reaction_energy": -12.4, "error": 0.3, "type": "retro-[2+2] cycloaddition"}]}